[4+2] cycloaddition: 6 computed examples (electronic energies, gas phase; relative to separate molecules; ±3 kJ/mol)

(reaction energy, barrier; kJ/mol)
O=CC(F)(F)F.c1cc[nH]c1 → FC(F)(F)[C@H]1O[C@@H]2C=C[C@H]1N2: +11, 66
C=CC(=C)OC.O=C[SiH3] → COC1=CCOC([SiH3])C1: -126, 70
C=CC=C.NC(=O)C=O → NC1(C=O)CC=CCO1: -32, 137
C=CC(=C)OC.NCC=O → COC1=CCC(CN)OC1: -100, 138
c1ccncc1.c1coc(-c2cccs2)c1 → C1=C[C@H]2N=C[C@@H]1[C@@H]1C=C(c3ccco3)S[C@@H]12: +55, 169
OB(O)c1ccco1.c1cc[nH]c1 → OB(O)[C@]12C=C[C@H](O1)[C@H]1NC=C[C@H]12: +74, 172